Isomers, calculated energies in kcal/mol (gas phase, no zero-point energy; best shapes found; ±0.6 kcal/mol)

| isomer | energy |
|---|---|
| C=CC1=C[SiH](C)CN1 | 0.0 |
| C=CC#C[SiH](C)CN | 24.0 |
| C[SiH]1C#CCCNC1 | 28.4 |
| CC=C=C=[Si](C)CN | 49.9 |
| CC=C=C1C[SiH]1CN | 56.9 |